Calculated reactions, lowest barriers found (gas phase, no zero-point energy; relative to separate molecules; ±0.8 kcal/mol)

product, reaction energy, barrier (kcal/mol)

From C=NC(O)=S.O=c1ccos1
O=C1SO[C@@H]2SC(O)=NC[C@H]12	-29.6	12.5  ([4+2] cycloaddition)
O=C1SO[C@@H]2CN=C(O)S[C@H]12	-28.0	20.4  ([4+2] cycloaddition)
C=NC(=O)SC1COSC1=O	-13.8	39.5  (addition)
OC1=NCC2(C=COS2)OS1	4.0	46.6  ([4+2] cycloaddition)